N#C/C=C\C(F)(F)F with 6 partners: lowest computed barriers found (gas phase, no zero-point energy; relative to separate molecules; from a machine-learned potential, ±0.7 kcal/mol)

| partner | products | barrier (kcal/mol) | reaction energy (kcal/mol) |
|---|---|---|---|
| formonitrile oxide | FC(F)(F)/C=C\c1ncno1 | 14 | -53 |
| pyridine | N#C[C@@H]1[C@H](C(F)(F)F)[C@@H]2C=C[C@H]1N=C2 | 26 | -7 |
| boron trifluoride | FB(F)/N=C(F)/C=C\C(F)(F)F | 37 | 14 |
| ammonia | N#CCC(N)C(F)(F)F | 40 | -22 |
| hydrogen sulfide | N=C=CC(S)C(F)(F)F | 46 | 1 |
| hydrogen bromide | N#CCC(Br)C(F)(F)F | 47 | -21 |